Lowest calculated barriers found (gas phase, no zero-point energy; products apart)

reactant: CSC(P)C(=O)Br
product: Br.CSC(P)=C=O
reaction energy: 24 ± 1 kcal/mol
barrier: 37 ± 1 kcal/mol

reactant: CSC(P)C(=O)Br
product: C=S.O/C(Br)=C/P
reaction energy: 44 ± 1 kcal/mol
barrier: 54 ± 1 kcal/mol

reactant: CSC(P)C(=O)Br
product: C=S.O/C(Br)=C\P
reaction energy: 42 ± 1 kcal/mol
barrier: 54 ± 1 kcal/mol

reactant: CSC(P)C(=O)Br
product: CS.O=C(Br)C=P
reaction energy: 22 ± 1 kcal/mol
barrier: 55 ± 1 kcal/mol

reactant: CSC(P)C(=O)Br
product: CS[C@@H]1P[C@@]1(O)Br
reaction energy: 19 ± 1 kcal/mol
barrier: 59 ± 2 kcal/mol

reactant: CSC(P)C(=O)Br
product: CSC(C=O)PBr
reaction energy: -10 ± 1 kcal/mol
barrier: 66 ± 1 kcal/mol

reactant: CSC(P)C(=O)Br
product: CS/C(P)=C(/O)Br
reaction energy: 16 ± 1 kcal/mol
barrier: 72 ± 1 kcal/mol

* * *

reactant: CC1(O)C=CC1=O
product: C/C(O)=C\C=C=O
reaction energy: -5 ± 1 kcal/mol
barrier: 27 ± 1 kcal/mol

reactant: CC1(O)C=CC1=O
product: C/C(O)=C/C=C=O
reaction energy: -7 ± 1 kcal/mol
barrier: 36 ± 1 kcal/mol

reactant: CC1(O)C=CC1=O
product: C[C@@]12O[C@@H]1C=C2O
reaction energy: 40 ± 1 kcal/mol
barrier: 51 ± 1 kcal/mol

reactant: CC1(O)C=CC1=O
product: C=C1C=CC1=O.O
reaction energy: 15 ± 1 kcal/mol
barrier: 72 ± 1 kcal/mol

reactant: CC1(O)C=CC1=O
product: C[C@@]12O[C@@H]1CC2=O
reaction energy: 13 ± 1 kcal/mol
barrier: 73 ± 1 kcal/mol

reactant: CC1(O)C=CC1=O
product: CC(=O)CC=C=O
reaction energy: -14 ± 1 kcal/mol
barrier: 80 ± 2 kcal/mol